Calculated reactions, lowest barriers found (gas phase, no zero-point energy; products apart; closed-shell steps only)

Reactions of CC(C)/C([SiH3])=C(\N)O

| product | barrier (kcal/mol) | reaction energy (kcal/mol) |
|---|---|---|
| CC(C)C([SiH3])=C=O.N | 38 ± 1 | 10 ± 1 |
| CC(C)C([SiH3])C(N)=O | 40 ± 1 | -21 ± 1 |
| CC(C)C(=[SiH2])C(N)=O.[H][H] | 41 ± 1 | 31 ± 1 |
| CC(C)C([SiH3])=C=N.O | 61 ± 1 | 19 ± 1 |
| C.C/C=C(\[SiH3])C(=N)O | 65 ± 1 | 9 ± 1 |

* * *

Reactions of CC(=O)OC(CN)NN

| product | barrier (kcal/mol) | reaction energy (kcal/mol) |
|---|---|---|
| CC(=O)O.NC/C=N\N | 23 ± 1 | 11 ± 1 |
| C[C@]1(O)NC[C@H](NN)O1 | 43 ± 1 | 7 ± 1 |
| CC(=O)NCC(O)NN | 48 ± 1 | -3 ± 1 |
| C[C@]1(O)NN[C@H](CN)O1 | 48 ± 1 | 4 ± 1 |

* * *

Reactions of C=C(C(C)=O)C(N)(CC)CO

| product | barrier (kcal/mol) | reaction energy (kcal/mol) |
|---|---|---|
| C=C1[C@](N)(CC)CO[C@]1(C)O | 38 ± 1 | -3 ± 1 |
| C=O.CC/C(N)=C(/C)C(C)=O | 48 ± 1 | 11 ± 1 |
| C=C(O)C(=C)C(N)(CC)CO | 67 ± 1 | 8 ± 1 |

* * *

Reactions of CC(N)C1(C)CCCCC1

| product | barrier (kcal/mol) | reaction energy (kcal/mol) |
|---|---|---|
| C.CC1(C=N)CCCCC1 | 88 ± 2 | 14 ± 1 |

* * *

Reactions of C=C(O)OCC1CO1

| product | barrier (kcal/mol) | reaction energy (kcal/mol) |
|---|---|---|
| C=C=O.OCC1CO1 | 46 ± 1 | 12 ± 1 |
| CC(=O)OCC1CO1 | 49 ± 1 | -26 ± 1 |
| C=C1CO1.CC(=O)O | 50 ± 1 | -5 ± 1 |
| C=C(O)OCC(C)=O | 60 ± 2 | -27 ± 1 |
| CC(=O)OCC1[CH-][OH+]1 | 62 ± 1 | 34 ± 1 |
| C=C(O)OCCC=O | 67 ± 2 | -23 ± 1 |
| C=C(O)O/C=C/CO | 68 ± 1 | -11 ± 1 |

* * *

Reactions of C[C@H](F)[C@@](C)(N)SC=O

| product | barrier (kcal/mol) | reaction energy (kcal/mol) |
|---|---|---|
| CC(=N)C(C)F.OC=S | 22 ± 1 | 19 ± 1 |
| C/C(N)=C(\C)F.OC=S | 33 ± 1 | 22 ± 1 |
| C=CC(C)(N)SC=O.F | 63 ± 1 | 16 ± 1 |

* * *

Reactions of CSC(=S)C(Cl)=C=O

| product | barrier (kcal/mol) | reaction energy (kcal/mol) |
|---|---|---|
| CSC1=C(Cl)C(=O)S1 | 1 ± 1 | -3 ± 1 |
| CSC(=C=S)C(=O)Cl | 48 ± 1 | -4 ± 1 |
| CC1(Cl)C(=O)SC1=S | 71 ± 2 | -16 ± 1 |

* * *

Reactions of CCC(C)(CC)C(O)CO

| product | barrier (kcal/mol) | reaction energy (kcal/mol) |
|---|---|---|
| C=C(O)C(C)(CC)CC.O | 77 ± 1 | 7 ± 1 |
| CCC(C)(/C=C\O)CC.O | 78 ± 1 | 12 ± 1 |
| CCC(C)CC.O=CCO | 88 ± 1 | 13 ± 1 |
| CCC(C)(C=O)CC.CO | 100 ± 1 | 15 ± 1 |
| C=O.CCC(C)(CC)CO | 105 ± 1 | 21 ± 1 |